Calculated reaction energies (electronic energies, gas phase; relative to separate molecules; ±3 kJ/mol)

C1N[C:4]1=[S:3].FC1=[C:2]2CN2[CH:1]=C1 → FC1=C[C@H:1]2N3C[C@@:2]13[S:3][C@:4]21CN1 ([4+2] cycloaddition): formed C1–C4, C2–S3; ΔE 1 kJ/mol

C1C(=[S:3])[NH:4]1.FC1=C2CN2[CH:2]=[CH:1]1 → FC1=C2CN2[CH2:2][CH:1]1[S:3]C1=[N:4]C1 (addition): broken N4–H5; formed C1–S3, C2–H5; ΔE -25 kJ/mol